Lowest calculated barriers found (gas phase, no zero-point energy; relative to separate molecules; ±0.6 kcal/mol)

Start: CCN(C)[SiH3].ClC1=CC1
→ C=C(Cl)C([SiH3])N(C)CC: activation energy 31 kcal/mol; ΔE = -41 kcal/mol
→ C=CC(Cl)CCN(C)[SiH3]: activation energy 78 kcal/mol; ΔE = -59 kcal/mol
→ CN([SiH3])CCC1(Cl)CC1: activation energy 79 kcal/mol; ΔE = -53 kcal/mol  (addition)